Calculated reactions, lowest barriers found (gas phase, no zero-point energy; products apart; from a machine-learned potential)

{"reactant": "N#COC1=C(CO)NC(F)S1", "reactions_kcal_mol": [{"product": "F.N#COc1scnc1CO", "barrier": 32, "reaction_energy": -5, "error": 1, "type": "loss of hydrogen fluoride"}, {"product": "N#CO[C@@H]1S[C@@H](F)N[C@]12CO2", "barrier": 58, "reaction_energy": 6, "error": 1}, {"product": "O=C=NC1=C(CO)NC(F)S1", "barrier": 58, "reaction_energy": -35, "error": 2, "type": "[1,3] shift of a group"}, {"product": "N#COC(=S)C(CO)/N=C\\F", "barrier": 71, "reaction_energy": 5, "error": 1}]}